Addition: 10 computed examples (gas phase, no zero-point energy; relative to separate molecules; closed-shell steps only; ±0.8 kcal/mol)

(reaction energy, barrier; kcal/mol)
- O=CCC(=O)F.O=c1[nH]scc1Cl → O=CCC(O)(F)Oc1nscc1Cl: -11.0, 8.9
- B1CC2=NC2O1.CC(C)(C)C=O → CC(C)(C)COB1CC2=NC2O1: -52.1, 12.0
- N=C=C(O)CS.NC1(N)C=CC1 → N#CC(O)(CS)C1CC(N)(N)C1: -62.4, 15.8
- C=C1C(O)N1O.CN/C(C)=N/O → CN[C@](C)(C[C@@H]1[C@H](O)N1O)N=O: -14.4, 35.9
- COC(Cl)C=O.[SiH3]C1=NC1 → CO[C@H](Cl)CO[C@]1([SiH3])C=N1: -6.1, 39.4
- C=C(N)C=C=N.CC1=C[SiH2]1 → C=C1[SiH2][C@H]1[C@](C)(N)C=C=N: -11.8, 39.6
- C=NC(F)CO.CCc1ccn(Cl)n1 → CCC1=NN(Cl)C(C/N=C(\F)CO)C1: -14.3, 40.5
- C=CSSC=C.CC1N=C1C=S → C=CSS/C=C\S/C=C1/NC1C: -21.2, 51.6
- C/C=C(/C)SN.O[C@@H]1[C@H]2[C@@H](O)[C@@H]12 → CC[C@](C)(O[C@H]1[C@@H]2[C@H](O)[C@H]12)SN: -13.6, 65.1
- C=CN.N[C@H]1[C@H]2CON12 → NCCN[C@H]1[C@H]2CON12: -12.5, 73.5